Computed reactant, transition state and product (electronic energies, gas phase; ±0.6 kcal/mol)

C/C(=N\C(=N)[SiH3])C(N)=O → C=C(/N=C(\N)[SiH3])C(N)=O ([1,5] hydrogen shift)

18
reactant, positions in Å
C 0.53 -1.38 -1.16
C -0.52 -0.49 -0.59
N -0.35 0.63 -0.01
C 0.93 1.19 0.16
N 1.52 1.71 -0.85
Si 1.57 1.17 1.94
C -1.95 -0.98 -0.73
N -2.88 -0.13 -0.26
O -2.19 -2.06 -1.24
H 0.55 -1.27 -2.25
H 0.28 -2.42 -0.96
H 1.51 -1.14 -0.78
H 2.40 2.13 -0.56
H 1.67 -0.22 2.41
H 2.90 1.81 1.92
H 0.64 1.92 2.81
H -3.85 -0.38 -0.33
H -2.60 0.74 0.14

18
transition state, 29.0 kcal/mol above the reactant
C 0.21 -0.80 -1.92
C -0.60 -0.49 -0.81
N -0.38 0.49 0.07
C 0.90 0.94 0.19
N 1.84 0.66 -0.68
Si 1.19 1.90 1.79
C -1.72 -1.45 -0.46
N -2.40 -1.11 0.66
O -1.96 -2.42 -1.15
H 0.42 0.02 -2.61
H -0.01 -1.75 -2.40
H 1.36 -0.42 -1.36
H 2.78 0.79 -0.31
H 0.70 1.13 2.94
H 2.64 2.13 1.92
H 0.48 3.18 1.69
H -3.18 -1.68 0.94
H -2.12 -0.30 1.17

18
product, -1.9 kcal/mol relative to the reactant
C -0.38 -0.48 -2.17
C -0.67 -0.55 -0.87
N -0.37 0.41 0.11
C 0.84 0.84 0.27
N 1.93 0.47 -0.47
Si 1.04 2.16 1.60
C -1.52 -1.71 -0.40
N -1.96 -1.58 0.88
O -1.78 -2.66 -1.11
H 0.18 0.36 -2.58
H -0.75 -1.24 -2.84
H 1.84 -0.32 -1.09
H 2.84 0.62 -0.06
H 0.26 1.77 2.78
H 2.47 2.27 1.95
H 0.57 3.45 1.08
H -2.60 -2.26 1.23
H -1.79 -0.72 1.37

Changing bonds at start, saddle and product (Å; atoms numbered as listed): C1-H12 1.09, 1.34, 2.47; N5-H12 2.85, 1.36, 1.01